Lowest calculated barriers found (gas phase, no zero-point energy; relative to the pair in contact; products in contact; ±0.6 kcal/mol)

Start: C=[N+]([O-])[O-].N#C/C=C\F

| product | barrier (kcal/mol) | reaction energy (kcal/mol) |
|---|---|---|
| C[N+](=O)[O-].N#C/C=[C-]\F | 25.5 | 19.7 |
| C#CF.C=[N+]([O-])O.[C-]#N | 85.0 | 70.9 |
| C=N[O-].[O-][N+]#C/C=C\F | 90.5 | 41.6 |